[R]C(=O)C1CC1: calculated barriers against R (gas phase, no zero-point energy; closed-shell steps only; lowest routes found; from a machine-learned potential)

R = 4-methylphenyl: Cc1ccc(C(=O)C2CC2)cc1 → C/C=C/C(=O)c1ccc(C)cc1

| R | barrier (kJ/mol) | reaction energy (kJ/mol) |
|---|---|---|
| formyl | 253 ± 9 | -28 ± 1 |
| methoxycarbonyl | 254 ± 9 | -28 ± 2 |
| trifluoromethyl | 255 ± 9 | -28 ± 3 |
| cyanomethyl | 255 ± 9 | -27 ± 2 |
| fluoromethyl | 257 ± 9 | -27 ± 2 |
| silyl | 257 ± 9 | -33 ± 2 |
| 4-fluorophenyl | 261 ± 9 | -27 ± 4 |
| 4-methylphenyl | 262 ± 9 | -26 ± 2 |
| dimethylphosphino | 263 ± 9 | -26 ± 2 |
| vinyl | 263 ± 8 | -27 ± 1 |
| 2-thienyl | 265 ± 9 | -25 ± 3 |
| tert-butyl | 265 ± 8 | -25 ± 2 |
| cyclobutyl | 270 ± 9 | -26 ± 2 |